Computed reactions, easiest found (gas phase, electronic energies; products apart; closed-shell steps only; machine-learned potential, ±0.6 kcal/mol)

reaction, reaction energy, barrier (kcal/mol)
C#CC(N)/C=C(\C)CC>>C=C1[C@@H](N)[C@@H]1/C(C)=C\C  2.7  51.1
C#CC(N)/C=C(\C)CC>>C=C1CC(CC)=CC1N  -33.5  79.3
C#CC(N)/C=C(\C)CC>>C=C1NC1/C=C(\C)CC  1.8  91.8
CSNC(C)(C)C(C)=O>>C=S.CC(=O)C(C)(C)N  17.2  56.1
CSNC(C)(C)C(C)=O>>C=C(O)C(C)(C)NSC  10.0  70.7
CSNC(C)(C)C(C)=O>>CSN[C@@]1(C)C[C@@]1(C)O  21.1  80.1
CSNC(C)(C)C(C)=O>>CC1(O)CSNC1(C)C  -5.7  85.9